Calculated relative energies of isomers, kcal/mol (gas phase, no zero-point energy; best shapes found)

N=CN=C=C=O < [O-]C1=C=[N+]=CN1 < OC1=C=NC=N1
0.0, 10.0 ± 2.1, 22.3 ± 2.1

---

C=C/C(=C/N)CC=N < C/C=C(\C=N)CC=N < C=C/C(=C\N)CC=N < N=CCC1=CCC1N < N[C@H]1C[C@H]2NCC=C12 < N=CC[C@]12CC[C@H]1N2 < N=CCC1=C[CH-]C1[NH3+]
0.0, 2.0 ± 0.6, 3.8 ± 0.6, 17.0 ± 0.6, 19.5 ± 0.6, 26.2 ± 0.6, 75.9 ± 0.6

---

C=C1C=C(C)C(=O)C1 < C=C1CC=C(C)C1=O < C=C1CC1C(C)=C=O
0.0, 3.1 ± 0.3, 52.1 ± 0.3

---

CC(NCC=O)OC(F)=S < CC(N/C=C\O)OC(F)=S < C[C@H]1NC=CO[C@@](F)(S)O1 < C/C=N/C=C\OC(O)(F)S
0.0, 5.1 ± 0.7, 8.2 ± 0.7, 10.6 ± 0.7

---

C/C(C#C[SiH3])=C(\N)CO < CC1=C(N)C/C1=C(\O)[SiH3] < C=C(N)C(C)=C=C(O)[SiH3] < C/C(C#CO)=C(\N)C[SiH3]
0.0, 3.3 ± 0.6, 8.4 ± 0.6, 16.7 ± 0.6

---

C=CC/C(Cl)=C1/CC(Cl)=N1 < C=C(Cl)/N=C1/C[C@H]2C[C@@]12Cl < C=CCC(Cl)=C=NC(=C)Cl < C=CCC#C/N=C(\Cl)CCl
0.0, 8.4 ± 0.7, 9.6 ± 0.7, 11.8 ± 0.7